Calculated relative energies of isomers, kJ/mol (gas phase, no zero-point energy; best shapes found; from a machine-learned potential)

CC1OCN=C1O < C=NC(O)C(C)=O < C=C1OCNC1O < C=N/C(O)=C(/C)O < C=NC(O)C(=C)O
0, 41 ± 2, 68 ± 2, 70 ± 2, 104 ± 2

C/C=C/CC/C=C/C(C)=O < C/C=C/CC/C=C\C(C)=O < C=CCC/C=C/CC(C)=O < C=C[C@H]1CC[C@@H]1CC(C)=O < C=C1C[C@H]2CC[C@@H]2CCO1
0, 9 ± 2, 20 ± 2, 25 ± 2, 56 ± 2

C/C(O)=C\C(=O)C(C)C#N < CC(=O)[C@H]1C(=N)[C@H](C)C1=O < C=C(O)[C@H]1C(=N)[C@H](C)C1=O < C=C(O)/C=C(/[O-])C(C)C#[NH+]
0, 65 ± 3, 107 ± 3, 294 ± 3

CCCC(C)/C(C)=N/C < CCCC(C)/C(C)=N\C < CCC/C(C)=C(/C)CN < C=C(CN)C(C)CCC < CCC[C@H](C)[C@]1(C)CN1
0, 6 ± 3, 9 ± 3, 14 ± 3, 42 ± 3

C=CC(=S)C(=C)C(=C)C < C=C=C(S)C(=C)C(=C)C < C=C=C1SC1(C)C(=C)C
0, 71 ± 3, 83 ± 3

CC(=S)[C@H]1CC=NN[C@@]1(C)O < CC(=S)[C@H]1CCN=N[C@@]1(C)O < C[C@]1(S)[C@@H]2C[C@H]1[C@](C)(O)N=N2 < C[C@]1([S-])[C@@H]2C[C@H]1[C@](C)(O)[NH+]=N2 < C[C@@]1([OH2+])N=N[C@H]2C[C-]1[C@@]2(C)S
0, 48 ± 3, 76 ± 3, 143 ± 3, 434 ± 3

CC[C@H]1C[C@@H](N)C=CC1=S < CCC(C)C(S)=C=CC=N < CC[C@H]1C[C@@H](N)C=C=C1S < CC[C@H]1C[C@@H]([NH3+])C#C[C-]1S
0, 132 ± 3, 186 ± 3, 447 ± 3

C#C[C@H]1CC[C@H]1c1ccncc1 < C1=CCC/C=C2/C=CN=CC2C=1 < C1=N[C@H]2C=C3[C@@H]1C(=C2)[C@H]1CC[C@@H]31
0, 47 ± 4, 188 ± 4

CN[C@H]1C[C@H](N)CO1 < C=NCCC(N)CO < CN1CCC(N)CO1
0, 34 ± 2, 117 ± 2

C=C1SC(F)=C(F)N1CF < C=N/C(F)=C(/F)SC(=C)F < C=C1[N-]C(F)(CF)C(F)=[S+]1 < C#CN(CF)C(F)C(F)=S < C=C=[N+](CF)/C(F)=C(/F)[S-] < C=C=[N+](CF)/C(F)=C(\F)[S-] < C=[C-]/[S+]=C(F)\C(F)=N\CF
0, 49 ± 3, 90 ± 3, 100 ± 3, 200 ± 3, 207 ± 3, 212 ± 3